Calculated relative energies of isomers, kcal/mol (electronic energies, gas phase; best shapes found; ±0.6 kcal/mol)

CS[Si](C)(F)N(C)C < CSN(C)[Si](C)(C)F < [CH2-][Si](F)([SH+]C)N(C)C
0.0, 13.9, 67.7

C=C(C)C(=S)CC(C)C < C=C(C)CC(S)=C(C)C < C=C(C)C(=S)C(C)(C)C < C=C(C)C1(S)CC1(C)C < CC1(C)C[C@]2(C)C[C@]12S
0.0, 3.3, 3.9, 11.0, 12.9

CC1=C(N)C(C)(S)NC1 < CC(=S)/C(N)=C(/C)CN < C/C(S)=C1/NC1(C)CN
0.0, 13.1, 33.9

NC1=NCC(C=O)(CCl)C1 < N=C1CC(CO)(CCl)C=N1 < N=CC1(CCl)COC(=N)C1 < CC1(CCl)C=NC(=N)OC1 ≈ N[C@]12C[C@](CCl)(C=N1)CO2 < N=CC1(CCl)C=C(N)OC1
0.0, 11.3, 13.2, 13.8, 13.8, 19.4

CCC(C)(C=S)C(=O)O < CC1=C(S)CCC1(O)O < C/C(=C/S)CC=C(O)O < CC1(C=S)CCC1(O)O
0.0, 1.8, 20.0, 24.5

CB1O[C@H]1[C@H](C)C[SiH3] < CB/C(O)=C(/C)C[SiH3] < CBC(=O)C(C)C[SiH3]
0.0, 18.6, 20.1

CC1N(C)CNC1(C)C < CCN(C)CN=C(C)C < C=NC(C)(C)C(C)NC < C=C(C)C(C)N(C)CN < C=CC(C)(C)NCNC
0.0, 12.4, 14.5, 15.9, 18.9

C=C(Cl)C=C=CO < CC1=C(C=O)C1Cl < CC1(Cl)C=C1C=O
0.0, 4.1, 7.9

CC1CC(=O)CN1C#N < CC1CC(O)=CN1C#N < C/C=C/C(=O)CN=C=N < C/C=C\C(=O)CN=C=N < C=CCC(=O)CN=C=N < C=C(C)N(C#N)CC=O < CC(C=C=O)N(C)C#N < CC1C=C([O-])C[NH+]1C#N
0.0, 12.3, 15.2, 17.1, 19.7, 20.9, 23.0, 59.1

C[C@H]1C=C(S)C[C@]1(C)CN < C/C=C/C(=S)CC(C)CN < C/C=C\C(=S)CC(C)CN < CC=C=C(S)CC(C)CN < C/C=C1\[NH2+]CC(C)C[C-]1S
0.0, 11.2, 14.4, 29.4, 54.5